Isomers, calculated energies in kJ/mol (gas phase, no zero-point energy; best shapes found; machine-learned potential, ±3 kJ/mol)

isomer,energy
C/C(O)=C1/C=CC(=[NH2+])O1,0
CC(=O)C1C=CC(=[NH2+])O1,26
CC(=O)C1C=[O+]C(=N)C1,182
NC1=C[C@@H]2CC(=O)[C@@H]2[OH+]1,264
CC(=[OH+])C1C=C=C(N)O1,320

---

isomer,energy
CC12CCC(O)=C1SCS2,0
CSC1(C)CC=C(O)C1=S,17
CSC1(C)CCC(=O)C1=S,22
C=C(CCC(O)=C=S)SC,195

---

isomer,energy
C/C=C(/CNO)C1SCS1,0
C=C/C(=C/SCS)CNO,9
C/C=C(\[CH-][S+]1CS1)CNO,105
[CH2-][S+]1SC1/C(=C\C)CNO,126

---

isomer,energy
C=C/C=C(\S)C(=O)C1CO1,0
C/C=C/C(=S)C(=O)C1CO1,2
C/C=C\C(=S)C(=O)C1CO1,14
C=C[C@@H]1C(=S)[C@@]1(O)[C@H]1CO1,142